Loss of hydrogen sulfide, calculated reaction energy and barrier (electronic energies, gas phase; products apart; closed-shell steps only; from a machine-learned potential)

(reaction energy, barrier; kcal/mol)
CC[C@](O)(S)[C@@H](O)F>>CCC(=O)C(O)F.S  +11.9 ± 0.6  49.4 ± 0.6
CCCC(N)(S)C(=N)Cl>>CC/C=C(/N)C(=N)Cl.S  +18.4 ± 0.6  49.7 ± 0.7
CC(C)C(C=O)CS>>C=C(C=O)C(C)C.S  +14.2 ± 0.6  66.4 ± 0.6
N[C@H](S)C[C@H](O)F>>N/C=C/C(O)F.S  +18.6 ± 0.5  53.0 ± 0.5
CC1=NCC1S>>CC1=NC=C1.S  +55.1 ± 0.4  81.5 ± 2.0
CCCC(N)(S)C(=N)Cl>>CCCC(=N)C(=N)Cl.S  +14.1 ± 0.6  46.7 ± 0.6